Computed activation energies (gas phase, electronic energies; relative to separate molecules; closed-shell steps only)

C1=C2CN(CN1)O2

| product | barrier (kcal/mol) | kind |
|---|---|---|
| C=NCC(=O)C=N | 5.6 ± 0.5 |  |


CSC(=O)C1CO1

| product | barrier (kcal/mol) | kind |
|---|---|---|
| CSC(=O)CC=O | 55.8 ± 2.1 |  |
| CSC(=O)C(C)=O | 63.3 ± 2.1 |  |
| COC(=S)C1CO1 | 64.4 ± 0.5 | [1,3] shift of a group |
| CS/C(O)=C1/CO1 | 73.6 ± 0.5 | [1,3] hydrogen shift |
| CS.O=C=C1CO1 | 73.9 ± 0.5 | loss of methanethiol |


C[C@H]1CO[C@H]1C#CF

| product | barrier (kcal/mol) | kind |
|---|---|---|
| C=CCOC=C=CF | 39.3 ± 0.6 |  |
| CC(C=O)C=C=CF | 53.7 ± 0.6 |  |


NOC(N)C[SiH2]CS

| product | barrier (kcal/mol) | kind |
|---|---|---|
| C=CN.NO[SiH2]CS | 27.6 ± 0.6 |  |
| N=CC[SiH2]CS.NO | 55.0 ± 0.6 |  |
| N[C@H]1C[Si@@H](CS)NO1.[H][H] | 55.7 ± 0.6 | loss of hydrogen |
| N.NO/C=C/[SiH2]CS | 66.0 ± 0.6 | loss of ammonia |


N=C(N)C(=O)F.O=c1cno[nH]1

| product | barrier (kcal/mol) | kind |
|---|---|---|
| NC(=[NH2+])C([O-])(F)Oc1cnon1 | -1.1 ± 0.8 | addition |
| F.N=C(N)C(=O)Oc1cnon1 | 28.0 ± 0.9 |  |
| N#C/C(=[NH+]\[O-])OC(N)(N)C(=O)F | 33.0 ± 0.8 |  |
| N#C/C(=[NH+]\[O-])OC(O)(F)C(=N)N | 44.5 ± 0.8 |  |
| N/C(=N/C1NONC1=O)C(=O)F | 56.8 ± 0.9 | addition |


CC(C)(C)/[O+]=C(/F)CCO

| product | barrier (kcal/mol) | kind |
|---|---|---|
| C=C/C(F)=[O+]\C(C)(C)C.O | 40.8 ± 0.7 | loss of water |
| CC(C)(C)OC1=[O+]CC1.F | 47.5 ± 0.7 | loss of hydrogen fluoride |